Calculated reactions, lowest barriers found (gas phase, no zero-point energy; reactants and products apart; closed-shell steps only)

Reactions of NN(S)C#CCC(Cl)(Br)Br
→ [NH3+]N([S-])C#CCC(Cl)(Br)Br: barrier 33.6 ± 0.7 kcal/mol, ΔE = +26.4 ± 0.7 kcal/mol
→ NN=C=C(S)CC(Cl)(Br)Br: barrier 35.5 ± 2.1 kcal/mol, ΔE = -28.3 ± 0.7 kcal/mol
→ Cl.NN(S)C#CC=C(Br)Br: barrier 57.9 ± 0.8 kcal/mol, ΔE = +11.4 ± 0.7 kcal/mol

* * *

Reactions of CSCON=S.O=C=C(Br)CO
→ CSCOC(=O)C(Br)(CO)N=S: barrier 20.7 ± 0.8 kcal/mol, ΔE = -58.4 ± 2.2 kcal/mol

* * *

Reactions of BrC1=NCC1.NC(=O)C1=CB1
→ NC(=O)[C@@H]1B[C@H]1[C@@]1(Br)CC=N1: barrier 37.2 ± 0.8 kcal/mol, ΔE = -11.4 ± 0.8 kcal/mol
→ NC(=O)[C@@]1([C@]2(Br)CC=N2)BC1: barrier 40.5 ± 0.8 kcal/mol, ΔE = -11.6 ± 0.8 kcal/mol
→ NC(=O)[C@@H]1B[C@H]1N1CC=C1Br: barrier 40.6 ± 0.8 kcal/mol, ΔE = +1.6 ± 0.8 kcal/mol
→ NC(=O)[C@@H]1B[C@H]1[C@]1(Br)CC=N1: barrier 40.7 ± 0.8 kcal/mol, ΔE = -14.1 ± 0.8 kcal/mol

* * *

Reactions of CC1=NC[C@@H](ON)C[C@]1(C)F
→ C[C@]12NC[C@H](C[C@]1(C)F)ON2: barrier 49.8 ± 0.8 kcal/mol, ΔE = -3.7 ± 0.8 kcal/mol

* * *

Reactions of C=C(C)C/C(Br)=N\CS
→ C=C(C)C/C(Br)=[NH+]\C[S-]: barrier 35.2 ± 0.6 kcal/mol, ΔE = +24.9 ± 0.6 kcal/mol
→ CC1(C)CC1(Br)/N=C/S: barrier 44.4 ± 0.7 kcal/mol, ΔE = +1.5 ± 0.6 kcal/mol
→ C=N/C(Br)=C/C(=C)C.S: barrier 51.3 ± 0.6 kcal/mol, ΔE = +23.3 ± 0.6 kcal/mol
→ CC1CSCN=C(Br)C1: barrier 61.9 ± 2.1 kcal/mol, ΔE = -17.3 ± 0.6 kcal/mol

* * *

Reactions of ClCBC1=CC1.NC(F)C1=CN1
→ N[C@@H](F)[C@@]1([C@H]2C[C@@H]2BCCl)C=N1: barrier -1.4 ± 0.8 kcal/mol, ΔE = -83.5 ± 0.8 kcal/mol

* * *

Reactions of CC(S)OC(O)(O)SN
→ CC(O)S.NSC(=O)O: barrier 38.1 ± 0.6 kcal/mol, ΔE = -4.7 ± 0.6 kcal/mol
→ CC=O.NSC(=O)O.S: barrier 39.3 ± 0.7 kcal/mol, ΔE = +7.1 ± 0.6 kcal/mol
→ CC(S)OC(=O)SN.O: barrier 41.3 ± 0.6 kcal/mol, ΔE = -5.4 ± 0.6 kcal/mol
→ CC=S.NSC(O)(O)O: barrier 41.7 ± 0.6 kcal/mol, ΔE = +14.9 ± 0.6 kcal/mol
→ C=CS.NSC(O)(O)O: barrier 62.0 ± 0.6 kcal/mol, ΔE = +17.6 ± 0.6 kcal/mol

* * *

Reactions of C/C=C(\C)BP.CCN(C)Cl
→ CCN(Cl)C(C)C(C)(C)BP: barrier 61.8 ± 0.8 kcal/mol, ΔE = -16.0 ± 0.8 kcal/mol